Calculated reactions, lowest barriers found (electronic energies, gas phase; products apart; from a machine-learned potential, ±0.6 kcal/mol)

C[C@@H]1C[Si@@H](C)[C@@H](F)N1

| product | reaction energy (kcal/mol) | barrier (kcal/mol) |
|---|---|---|
| C[C@@H]1C[Si@@H](C)C=N1.F | 11.5 | 36.9 |
| C[C@@H]1[CH-][Si@@H](C)[C@@H](F)[NH2+]1 | 61.5 | 70.3 |
| C=CC[Si@@H](C)[C@H](N)F | 12.5 | 78.8 |
| C/C=N/C(F)[SiH](C)C | 8.9 | 81.6 |
| C=CNC(F)[SiH](C)C | 13.5 | 83.9 |
| C[SiH2]CC(C)/N=C\F | 14.7 | 86.7 |
| C=[SiH]CC(C)NCF | 42.3 | 94.1 |